Calculated barriers for different R in [R]COCOC (loss of formaldehyde) (gas phase, no zero-point energy; products apart; closed-shell steps only; lowest routes found)

R = cyano: COCOCC#N → C=O.COCC#N

| R | barrier (kJ/mol) | reaction energy (kJ/mol) |
|---|---|---|
| ethyl | 320 ± 1 | 67 ± 1 |
| tert-butyl | 318 ± 2 | 61 ± 2 |
| fluoro | 343 ± 2 | 68 ± 2 |
| bromo | 340 ± 2 | 61 ± 2 |
| trifluoromethoxy | 253 ± 3 | 68 ± 3 |
| methyl | 325 ± 1 | 71 ± 1 |
| chloromethyl | 320 ± 2 | 71 ± 2 |
| isopropenyl | 280 ± 1 | 70 ± 1 |
| dihydroxyboryl | 287 ± 2 | 60 ± 2 |
| cyano | 336 ± 2 | 71 ± 2 |
| difluoromethyl | 324 ± 2 | 66 ± 2 |
| mercapto | 304 ± 2 | 71 ± 2 |
| isopropyl | 314 ± 1 | 61 ± 1 |
| acetyl | 322 ± 1 | 69 ± 1 |